Easiest reactions found, calculated (gas phase, electronic energies; products apart, ions in contact; closed-shell steps only)

reaction, barrier, reaction energy (kcal/mol)
C=C1CCCCO1>>C=CCCC(C)=O,60.9 ± 0.3,-1.9 ± 0.3
C=C1CCCCO1>>O=C1CCCCC1,75.6 ± 2.0,-21.5 ± 0.3
C=C1CCCCO1>>C#CCCCCO,83.9 ± 0.3,27.9 ± 0.3
C=C1CCCCO1>>C=C=CCCCO,84.8 ± 0.3,27.2 ± 0.3
C=C1CCCCO1>>C[C@@]12C[C@@H]1CCO2,88.4 ± 2.0,10.2 ± 0.3
COOC(N)(Cl)CCN>>COOC(=N)CCN.Cl,17.0 ± 0.6,9.6 ± 0.6
COOC(N)(Cl)CCN>>COO/C(N)=C\CN.Cl,26.4 ± 0.6,21.4 ± 0.6
COOC(N)(Cl)CCN>>COO/C(N)=C\C[NH3+].[Cl-],61.6 ± 0.6,9.9 ± 0.6
CC(N)C#CBr>>C/C(N)=C/[C]Br,56.4 ± 0.4,9.7 ± 0.4
CC(N)C#CBr>>C#CBr.CC=N,70.3 ± 0.4,21.4 ± 0.4
CC(N)C#CBr>>C=CC#CBr.N,73.4 ± 0.4,14.7 ± 0.4
CC(N)C#CBr>>CC1N/C1=C/Br,84.1 ± 0.4,0.2 ± 0.4